Lowest calculated barriers found (gas phase, no zero-point energy; products apart, ions in contact; from a machine-learned potential)

reactant: C=CC(N)(OC)N1NS1
product: C=CC(N)(OC)[N+](=N)[S-]
barrier: 28.5 ± 2.2 kcal/mol
reaction energy: -14.9 ± 0.6 kcal/mol

reactant: C=CC(N)(OC)N1NS1
product: C=CC(N)(/N=[NH+]\[S-])OC
barrier: 32.6 ± 2.1 kcal/mol
reaction energy: -12.5 ± 0.6 kcal/mol

reactant: C=CC(N)(OC)N1NS1
product: C/C=C(\N)N1NS1.C=O
barrier: 50.1 ± 0.6 kcal/mol
reaction energy: 12.4 ± 0.6 kcal/mol

reactant: C=CC(N)(OC)N1NS1
product: C=CC(=N)N1NS1.CO
barrier: 60.6 ± 0.6 kcal/mol
reaction energy: 14.7 ± 0.6 kcal/mol

reactant: C=CC(N)(OC)N1NS1
product: C=CC(=[NH2+])OC.N#N.[SH-]
barrier: 61.9 ± 2.1 kcal/mol
reaction energy: -16.4 ± 2.1 kcal/mol

reactant: C=CC(N)(OC)N1NS1
product: CO[C@@]1(N)[C@H](C)N2SN21
barrier: 66.8 ± 0.6 kcal/mol
reaction energy: -1.2 ± 0.6 kcal/mol


reactant: OC(O)[C@@H]1CN[C@@H]1Cl
product: Cl.OC(O)C1C=NC1
barrier: 25.5 ± 0.6 kcal/mol
reaction energy: 17.8 ± 0.6 kcal/mol

reactant: OC(O)[C@@H]1CN[C@@H]1Cl
product: O.O=C[C@@H]1CN[C@@H]1Cl
barrier: 44.0 ± 0.6 kcal/mol
reaction energy: 11.6 ± 0.6 kcal/mol

reactant: OC(O)[C@@H]1CN[C@@H]1Cl
product: C=CC(O)O.N=CCl
barrier: 67.7 ± 2.1 kcal/mol
reaction energy: 13.4 ± 0.6 kcal/mol


reactant: C=NC(=C=S)COC
product: C1N=C2COCC2S1
barrier: 44.6 ± 0.6 kcal/mol
reaction energy: -39.4 ± 0.6 kcal/mol

reactant: C=NC(=C=S)COC
product: C=N/C(=C\[S-])C[O+]=C
barrier: 46.1 ± 2.1 kcal/mol
reaction energy: 36.6 ± 2.1 kcal/mol

reactant: C=NC(=C=S)COC
product: C/N=C1/C(=S)C1OC
barrier: 61.9 ± 0.6 kcal/mol
reaction energy: 26.3 ± 0.6 kcal/mol

reactant: C=NC(=C=S)COC
product: C/N=C1/COCC1=S
barrier: 65.8 ± 2.1 kcal/mol
reaction energy: -22.3 ± 0.6 kcal/mol


reactant: C[C@]1(N)[C@H](N)CO[C@@H]1S
product: C[C@@](N)(C=S)[C@H](N)CO
barrier: 35.8 ± 0.6 kcal/mol
reaction energy: 7.1 ± 0.7 kcal/mol

reactant: C[C@]1(N)[C@H](N)CO[C@@H]1S
product: C[C@H](N)[C@H](N)COC=S
barrier: 73.8 ± 0.7 kcal/mol
reaction energy: 6.2 ± 0.7 kcal/mol